Isomers by computed energy, eV (gas phase, no zero-point energy; best shapes found; ±0.02 eV)

| isomer | energy |
|---|---|
| CC(=O)Cc1cc(CF)on1 | 0.00 |
| C/C(O)=C/c1cc(CF)on1 | 0.30 |
| C/C(O)=C\c1cc(CF)on1 | 0.35 |
| CC(=O)C1N=C1CC(=O)CF | 0.60 |
| CC(=O)C1N/C1=C\C(=O)CF | 0.65 |
| CC(=O)CC1=C/C(=C\F)ON1 | 1.27 |

| isomer | energy |
|---|---|
| COC1=NC(C)OC1=N | 0.00 |
| CO/C(C#N)=N/C(C)O | 0.57 |
| COC1=NC(C)(O)N[C]1 | 1.54 |
| CN=C=C(/N=C/O)OC | 2.01 |

| isomer | energy |
|---|---|
| CC1=CC(F)OC1 | 0.00 |
| CC1(/C=C/F)CO1 | 1.29 |
| CC(=C=CF)CO | 1.53 |

| isomer | energy |
|---|---|
| CS/C(C#CCl)=C/F | 0.00 |
| CS/C=C(/F)C#CCl | 0.03 |
| CSC(Cl)=C=C=CF | 0.18 |

| isomer | energy |
|---|---|
| CP(C)C(=O)C=C=N | 0.00 |
| CP(C)c1ccno1 | 0.10 |
| CP(C)C(=O)C1C=N1 | 0.92 |
| CP1CC12C=CNO2 | 1.89 |

| isomer | energy |
|---|---|
| NC(=O)COCCl | 0.00 |
| N=C(O)COCCl | 0.52 |
| N/C(O)=C\OCCl | 1.09 |
| NC1(OCCl)CO1 | 1.51 |

| isomer | energy |
|---|---|
| CC[C@@H]1N=CC[C@H]1C | 0.00 |
| CC/C=C(C)/C=C/N | 0.58 |
| CC/C=C(\C)CC=N | 0.68 |
| CCCC1(C)CC=N1 | 0.98 |

| isomer | energy |
|---|---|
| C[C@H]1CN[C@H](N)[C@H]1O | 0.00 |
| C[C@@H](CN)[C@H](O)C=N | 0.24 |
| C[C@@H](CN)[C@@H]1O[C@H]1N | 0.82 |

| isomer | energy |
|---|---|
| C=C(C=N)C(N)(SC)SS | 0.00 |
| CSC(N)(SS)C1=CNC1 | 0.81 |
| C=C(C=N)[NH2+][C-](SC)SS | 1.85 |

| isomer | energy |
|---|---|
| CC1C=C(/C=C(/Cl)CN)O1 | 0.00 |
| CC(O)C=C=C=C(Cl)CN | 0.55 |
| NC[C@@H](Cl)C#C[C@H]1C[C@H]1O | 0.65 |